Calculated reaction path (electronic energies, gas phase; machine-learned potential, ±0.5 kcal/mol)

CC(=N)CO → CC(N)C=O

Start (Å)
C -1.022 -0.334 -0.965
C -0.100 -0.151 0.208
N -0.159 -0.783 1.310
C 0.992 0.872 0.069
O 1.780 0.971 1.217
H -0.915 -1.338 -1.376
H -0.806 0.383 -1.755
H -2.056 -0.205 -0.654
H -0.925 -1.452 1.324
H 0.528 1.838 -0.163
H 1.605 0.603 -0.800
H 1.408 0.325 1.835

Saddle point (Å), 38 kcal/mol above the start
C -0.875 -0.368 -0.996
C 0.046 -0.049 0.125
N -0.112 -0.552 1.338
C 1.216 0.807 0.009
O 1.998 0.936 0.999
H -0.715 -1.400 -1.304
H -0.667 0.285 -1.842
H -1.921 -0.255 -0.714
H -0.984 -0.917 1.672
H 0.172 1.530 0.020
H 1.534 0.993 -1.029
H 0.638 -0.278 1.971

Product (Å), -1 kcal/mol from the start
C -0.667 -0.392 -1.050
C -0.113 0.322 0.177
N -0.235 -0.499 1.363
C 1.333 0.688 -0.040
O 2.196 0.541 0.788
H -0.151 -1.341 -1.190
H -0.555 0.219 -1.945
H -1.727 -0.600 -0.912
H -1.150 -0.412 1.778
H -0.623 1.296 0.261
H 1.561 1.134 -1.025
H 0.459 -0.227 2.046

Bond lengths, start to saddle to product (Å; atoms in order): C4-H10 1.10, 1.27, 2.07; O5-H12 0.97, 2.06, 2.28; C2-H10 2.12, 1.59, 1.10; N3-H12 1.99, 1.02, 1.01


CC(C)(C)C(=O)CCPS → CC(C)(C)C1(O)CCPS1

Start (Å)
C 0.994 -2.143 0.239
C 0.751 -0.731 0.779
C 0.738 -0.753 2.302
C 1.868 0.201 0.292
C -0.595 -0.219 0.269
O -1.465 0.146 1.029
C -0.846 -0.239 -1.234
C -1.946 0.726 -1.664
P -1.302 2.398 -2.109
S -0.569 3.157 -0.285
H 1.948 -2.513 0.616
H 1.039 -2.161 -0.850
H 0.212 -2.831 0.564
H 1.693 -1.132 2.668
H -0.059 -1.390 2.679
H 0.582 0.245 2.704
H 1.978 0.178 -0.792
H 2.814 -0.120 0.729
H 1.679 1.230 0.592
H -1.141 -1.265 -1.467
H 0.082 -0.060 -1.778
H -2.699 0.784 -0.880
H -2.431 0.365 -2.574
H -2.554 3.049 -2.140
H -1.553 2.747 0.529

Saddle point (Å), 36 kcal/mol above the start
C 0.886 -2.050 0.313
C 0.784 -0.579 0.748
C 0.827 -0.484 2.269
C 1.967 0.204 0.154
C -0.502 0.004 0.220
O -1.399 0.341 1.078
C -0.857 -0.170 -1.222
C -1.986 0.694 -1.762
P -1.328 2.415 -1.991
S -0.729 2.760 -0.036
H 1.789 -2.478 0.749
H 0.957 -2.150 -0.770
H 0.033 -2.629 0.666
H 1.778 -0.884 2.620
H 0.020 -1.052 2.727
H 0.742 0.550 2.595
H 1.983 0.157 -0.933
H 2.891 -0.240 0.528
H 1.922 1.250 0.451
H -1.151 -1.229 -1.263
H 0.038 -0.077 -1.837
H -2.841 0.678 -1.084
H -2.312 0.295 -2.724
H -2.595 3.046 -2.013
H -1.705 1.299 0.734

Product (Å), -6 kcal/mol from the start
C 0.492 -1.843 0.806
C 0.722 -0.331 0.725
C 0.763 0.231 2.149
C 2.074 -0.071 0.062
C -0.453 0.313 -0.061
O -1.681 0.127 0.618
C -0.681 -0.259 -1.454
C -1.711 0.566 -2.233
P -1.696 2.361 -1.709
S -0.133 2.119 -0.324
H 1.211 -2.284 1.496
H 0.632 -2.319 -0.165
H -0.511 -2.068 1.163
H 1.623 -0.181 2.675
H -0.126 -0.048 2.717
H 0.855 1.317 2.150
H 2.107 -0.450 -0.958
H 2.850 -0.586 0.629
H 2.319 0.989 0.039
H -1.028 -1.288 -1.358
H 0.267 -0.267 -1.987
H -2.719 0.197 -2.059
H -1.512 0.509 -3.301
H -2.774 2.250 -0.801
H -1.677 0.687 1.399

Changing bonds at start, saddle and product (Å; atoms numbered as listed): S10-H25 1.34, 1.92, 2.72; C5-S10 3.42, 2.78, 1.85; O6-H25 2.65, 1.06, 0.96


CS(=O)CC=N.[Cl-] → CS[O-].N=CCCl (substitution at carbon)

Start (Å)
C 0.369 -0.612 0.885
C -0.408 0.651 1.105
N -0.248 -1.674 0.561
S -0.341 1.844 -0.267
C -0.846 0.721 -1.598
O 1.080 2.204 -0.507
H 1.454 -0.584 0.995
H -1.466 0.417 1.231
H -0.046 1.221 1.961
H 0.463 -2.423 0.460
H -0.050 0.792 -2.336
H -0.938 -0.303 -1.242
H -1.783 1.082 -2.015
Cl 2.433 -3.372 0.522

Saddle point (Å), 36 kcal/mol above the start
C -0.282 -1.029 0.827
C 0.553 0.071 1.305
N -1.331 -1.417 1.455
S -0.761 1.499 -0.417
C -0.203 0.597 -1.884
O 0.164 2.719 -0.365
H 0.087 -1.532 -0.069
H 0.131 0.718 2.055
H 1.281 0.512 0.645
H -1.747 -2.202 0.961
H 0.841 0.296 -1.756
H -0.832 -0.284 -2.029
H -0.281 1.257 -2.748
Cl 1.947 -0.938 2.508

Product (Å), 28 kcal/mol from the start
C -0.595 -0.823 1.234
C 0.417 0.188 1.633
N -1.521 -1.174 2.044
S -0.840 1.337 -1.296
C 0.295 0.304 -2.253
O 0.123 2.259 -0.454
H -0.499 -1.213 0.223
H 0.276 0.475 2.670
H 0.415 1.056 0.943
H -2.134 -1.840 1.578
H 0.957 -0.262 -1.588
H -0.300 -0.391 -2.852
H 0.911 0.920 -2.913
Cl 2.056 -0.568 1.516

Bond lengths, start to saddle to product (Å; atoms in order): C2-S4 1.82, 2.59, 3.39; C2-Cl14 4.96, 2.10, 1.81